Computed activation energies (gas phase, electronic energies; relative to separate molecules; from a machine-learned potential)

Start: O=CCCC(=O)Br

| product | barrier (kcal/mol) |
|---|---|
| O=C1CCC(Br)O1 | 26.8 ± 0.5 |
| Br.O=C=CCC=O | 42.8 ± 0.5 |
| OC1CC=C(Br)O1 | 49.9 ± 0.5 |
| OC1(Br)CC=CO1 | 55.5 ± 0.5 |
| O=C(Br)C/C=C/O | 71.5 ± 0.5 |
| O=C(Br)C/C=C\O | 72.7 ± 0.5 |
| O=CCC(=O)CBr | 80.5 ± 0.6 |

Start: NC(=O)c1cccc(CCl)c1

| product | barrier (kcal/mol) |
|---|---|
| N=C(O)c1cccc(CCl)c1 | 45.2 ± 0.8 |
| ClCc1ccccc1.N=C=O | 81.7 ± 0.8 |

Start: O=C(CF)CCC(=O)c1ccc(Cl)cc1

| product | barrier (kcal/mol) |
|---|---|
| OC1(c2ccc(Cl)cc2)CC=C(CF)O1 | 43.7 ± 1.1 |
| OC1(c2ccc(Cl)cc2)CC/C(=C/F)O1 | 51.7 ± 1.1 |
| O=C(CC/C(O)=C\F)c1ccc(Cl)cc1 | 70.4 ± 1.1 |
| O=C1CC/C(=C\F)O[C@H]2C=C(Cl)C=C[C@H]12 | 72.0 ± 1.1 |

Start: C#Cc1ccncc1.C=P

| product | barrier (kcal/mol) |
|---|---|
| C#CC1=C[C@H]2N=C[C@@H]1CP2 | 15.1 ± 0.7 |
| C1=CPCC2C=NC=CC=12 | 18.1 ± 0.7 |
| C1=CCPC2C=NC=CC=12 | 21.1 ± 0.7 |
| C=P/C=C/c1ccncc1 | 26.5 ± 0.7 |
| C#CC12C=CN(C=C1)PC2 | 28.3 ± 0.8 |